Hydrogen transfer between molecules, calculated (gas phase, no zero-point energy; relative to separate molecules; products in contact)

(barrier, reaction energy; kcal/mol)
- CC(=O)OC(=O)Cc1cccs1.O=[O+][O-] → CC(=O)OC(=O)/C=C1\C=CC=[S+]1.[O-]OO: 21.9 ± 2.3, -7.6 ± 2.3
- S=C=C1C=CS1.SC1=C(Cl)SC1 → S=CC1=[S+]C=C1.[S-]C1=C(Cl)SC1: 19.7 ± 2.2, -0.4 ± 0.9
- BO.O=[N+]([O-])CF → B[O-].O=[N+](O)CF: 46.1 ± 0.6, 34.1 ± 0.5
- CCC#CNC.SC1=NC12CO2 → CCC=C=[NH+]C.[S-]C1=NC12CO2: 2.1 ± 0.8, 0.3 ± 0.9
- Nc1ccc(CF)cc1.O=[O+][O-] → [NH2+]=C1C=CC(=CF)C=C1.[O-]OO: 19.8 ± 2.2, 4.1 ± 2.2
- CN(C)CF.O=[O+][O-] → C[N+](C)=CF.[O-]OO: 24.1 ± 2.3, 16.7 ± 2.5